Calculated barriers (gas phase, electronic energies; from a machine-learned potential, ±2 kJ/mol)

reactant: C=C1NC(N)C1(C)C
product: CC(=N)C(C)(C)C=N
barrier: 168 kJ/mol

reactant: C=C1NC(N)C1(C)C
product: C=C(N)C(C)(C)C=N
barrier: 186 kJ/mol

reactant: C=C1NC(N)C1(C)C
product: C=C1N=CC1(C)C.N
barrier: 237 kJ/mol

reactant: CO[C@@H](S)[Si@H](O)C(C)(C)F
product: CO[C@@H](S)[Si@](O)(F)C(C)C
barrier: 136 kJ/mol

reactant: CO[C@@H](S)[Si@H](O)C(C)(C)F
product: CC(C)(F)[SiH](O)C=S.CO
barrier: 174 kJ/mol

reactant: CO[C@@H](S)[Si@H](O)C(C)(C)F
product: COC(S)[Si](O)=C(C)C.F
barrier: 323 kJ/mol

reactant: CC[C@@]1(SN)N[C@H]1C(=O)Br
product: CC/C(=[NH+]\C=C(\[O-])Br)SN
barrier: 128 kJ/mol

reactant: CC[C@@]1(SN)N[C@H]1C(=O)Br
product: CC/C(=N/CC(=O)Br)SN
barrier: 320 kJ/mol

reactant: CC[C@@]1(SN)N[C@H]1C(=O)Br
product: CCC1(SN)N/C1=C(/O)Br
barrier: 324 kJ/mol

reactant: CN1CSNC1N
product: C=NC.[NH2+]=CN[S-]
barrier: 128 kJ/mol

reactant: CN1CSNC1N
product: CN(C=N)CSN
barrier: 166 kJ/mol

reactant: CN1CSNC1N
product: CN1C=NSC1.N
barrier: 228 kJ/mol

reactant: CN1CSNC1N
product: CNCSNC=N
barrier: 320 kJ/mol